Isomers by computed energy, kcal/mol (gas phase, electronic energies; best shapes found)

CC(=O)C(C)(Cl)CF  0.0
C=C(O)CC(C)(F)Cl  5.3 ± 0.6
C=C(O)C(C)(Cl)CF  11.1 ± 0.6

---

CC[C@H]1OC[Si@@H](C)O1  0.0
CC[C@H]1OC[Si@H](C)O1  0.4 ± 0.6
CCC(=O)OC[SiH2]C  19.5 ± 0.6
CCC(=O)C[SiH2]CO  32.5 ± 0.6
C/C=C(/O)OC[SiH2]C  48.3 ± 0.6

---

BOC(CC1CCC1)SC  0.0
[BH3-]O/C(CC1CCC1)=[S+]\C  27.4 ± 0.7
[BH3-][OH+]/C(=C\C1CCC1)SC  51.9 ± 0.7

---

CC(C)CC(=S)C=N  0.0
CC(C)CC1SC1=N  4.6 ± 0.6
CC(C)CC(S)=C=N  11.0 ± 0.6
CC(C)CC([S-])=C=[NH2+]  27.1 ± 0.6
CC(C)CC1(S)C=N1  29.0 ± 0.6

---

ClC=C=C1CCC[SiH2]O1  0.0
O[SiH2]CCC=C=C=CCl  15.6 ± 0.6
Cl/C=C/[C-]1CCC[SiH]=[O+]1  21.1 ± 2.1

---

CC=C=C(C=O)NC  0.0
CC#C/C(CO)=N\C  5.2 ± 0.6
CC#C/C(=C\O)NC  10.1 ± 0.6
C=[NH+][C-](C#CC)CO  35.3 ± 0.6